Easiest reactions found, calculated (gas phase, no zero-point energy; products apart; closed-shell steps only)

Reactions of O=CC(CO)CS
  C=O.O/C=C/CS   ΔE 27.6 ± 0.5 kcal/mol; barrier 40.6 ± 0.5 kcal/mol
  C=S.O/C=C\CO   ΔE 33.3 ± 0.5 kcal/mol; barrier 44.9 ± 0.5 kcal/mol
  C=S.O/C=C/CO   ΔE 35.6 ± 0.5 kcal/mol; barrier 45.5 ± 0.5 kcal/mol
  OC[C@@H]1CS[C@@H]1O   ΔE 4.2 ± 0.5 kcal/mol; barrier 48.8 ± 0.5 kcal/mol
  O[C@@H]1OC[C@@H]1CS   ΔE 11.6 ± 0.5 kcal/mol; barrier 52.5 ± 0.5 kcal/mol
  O/C=C(\CO)CS   ΔE 5.5 ± 0.5 kcal/mol; barrier 55.8 ± 0.5 kcal/mol
  C=C(C=O)CS.O   ΔE 7.8 ± 0.5 kcal/mol; barrier 59.0 ± 0.5 kcal/mol
  [O-]/C=C(/CO)C[SH2+]   ΔE 52.2 ± 0.5 kcal/mol; barrier 61.4 ± 0.5 kcal/mol
  C=C(C=O)CO.S   ΔE 16.5 ± 0.5 kcal/mol; barrier 67.2 ± 0.6 kcal/mol
  OCC1COSC1   ΔE 10.5 ± 0.5 kcal/mol; barrier 91.1 ± 0.5 kcal/mol
  C=O.O=CCCS   ΔE 19.1 ± 0.5 kcal/mol; barrier 95.9 ± 0.5 kcal/mol

---

Reactions of CC(C=O)c1ccc(Cl)cc1
  CC1=C2C=CC(Cl)=CC2OC1   ΔE 30.1 ± 0.8 kcal/mol; barrier 73.1 ± 0.8 kcal/mol
  C/C(=C\O)c1ccc(Cl)cc1   ΔE 5.7 ± 0.8 kcal/mol; barrier 73.2 ± 0.8 kcal/mol
  CC(C=O)=C1C=CC(Cl)C=C1   ΔE 24.1 ± 0.8 kcal/mol; barrier 100.6 ± 0.8 kcal/mol

---

Reactions of C=C/N=C/OC=C
  C#C.C=CNC=O   ΔE 17.7 ± 0.5 kcal/mol; barrier 53.3 ± 0.5 kcal/mol
  C#C.C=C/N=C/O   ΔE 28.9 ± 0.5 kcal/mol; barrier 84.4 ± 0.5 kcal/mol

---

Reactions of CCC(C=O)CC(C)(C)C
  CC/C(=C\O)CC(C)(C)C   ΔE 7.0 ± 0.4 kcal/mol; barrier 72.8 ± 0.4 kcal/mol
  C/C=C/CC(C)(C)C.C=O   ΔE 28.7 ± 0.4 kcal/mol; barrier 74.2 ± 0.4 kcal/mol
  C=C(C=O)CC.CC(C)C   ΔE 18.7 ± 0.4 kcal/mol; barrier 92.8 ± 0.4 kcal/mol
  C=C(C)C.CCC(C)C=O   ΔE 21.4 ± 0.4 kcal/mol; barrier 93.0 ± 2.1 kcal/mol

---

Reactions of CC1(C)C(=O)C2CN21
  CC(C)=NCC=C=O   ΔE -11.9 ± 0.6 kcal/mol; barrier 27.6 ± 0.6 kcal/mol
  CC1(C)N=CCC1=O   ΔE -37.4 ± 0.6 kcal/mol; barrier 59.4 ± 2.1 kcal/mol
  CC(C)=[N+]1[CH-]C1C=O   ΔE 41.3 ± 0.6 kcal/mol; barrier 78.9 ± 0.6 kcal/mol

---

Reactions of CC(=O)[C@@]1(C=O)C[C@H]1S
  C/C(O)=C(\C=O)CC=S   ΔE -4.3 ± 0.6 kcal/mol; barrier 14.9 ± 0.6 kcal/mol
  C/C(O)=C(/C=O)CC=S   ΔE -6.5 ± 0.6 kcal/mol; barrier 34.9 ± 0.6 kcal/mol
  CC(=O)C1=COC(S)C1   ΔE -9.0 ± 0.7 kcal/mol; barrier 39.2 ± 0.6 kcal/mol
  CC(=O)C(/C=C/S)=C/O   ΔE -2.4 ± 0.6 kcal/mol; barrier 43.8 ± 0.6 kcal/mol

---

Reactions of CCCOC[BH2-][O+]1CPC1=C=O
  CCCOCBOC(=C=O)PC   ΔE -62.2 ± 0.8 kcal/mol; barrier 50.9 ± 0.9 kcal/mol
  CCCOC[BH2-][O+]1[CH-]PC1C#[O+]   ΔE 45.0 ± 2.2 kcal/mol; barrier 77.9 ± 0.9 kcal/mol

---

Reactions of O=CC(CCCl)C(F)(F)F
  C=CC(C=O)C(F)(F)F.Cl   ΔE 21.2 ± 0.7 kcal/mol; barrier 63.2 ± 0.7 kcal/mol
  F.O=CC(CCCl)=C(F)F   ΔE 26.4 ± 0.7 kcal/mol; barrier 69.2 ± 0.7 kcal/mol
  O/C=C(\CCCl)C(F)(F)F   ΔE 4.5 ± 0.7 kcal/mol; barrier 69.9 ± 0.7 kcal/mol
  O/C=C(/CCCl)C(F)(F)F   ΔE 7.0 ± 0.7 kcal/mol; barrier 71.4 ± 0.7 kcal/mol